Isomers, calculated energies in eV (electronic energies, gas phase; best shapes found; ±0.02 eV)

| isomer | energy |
|---|---|
| C[C@H]1SCN[C@H]1Cl | 0.00 |
| CC1(Cl)CNCS1 | 0.01 |
| C/C(Cl)=C/NCS | 0.61 |
| CC(=S)CNCCl | 0.63 |
| C=NCC(C)(S)Cl | 0.72 |
| C=NCSC(C)Cl | 0.83 |

| isomer | energy |
|---|---|
| CC1(C)CC(N)CO1 | 0.00 |
| CC(C)CC(N)C=O | 0.14 |
| C=C(C)CC(N)CO | 0.46 |
| CC(C)(C)O/C=C\N | 0.54 |
| CC(C)(C)OCC=N | 0.59 |
| COC(C)(C)CC=N | 0.69 |